Loss of carbon monoxide, calculated (gas phase, electronic energies; reactants and products apart; closed-shell steps only)

(barrier, reaction energy; eV)
C=NC(Cl)(Br)C=O → C/N=C(\Cl)Br.[C-]#[O+]: 1.81 ± 0.02, -0.33 ± 0.02
CC1(C)C=CC(=O)C1O → C=CC(C)(C)C=O.[C-]#[O+]: 3.17 ± 0.02, 0.81 ± 0.02
CNC(N)N.CSC=O → CNC(N)N.CS.[C-]#[O+]: 1.31 ± 0.03, 0.32 ± 0.03
C=C1C2C(=C=O)N12 → C=C=CC#N.[C-]#[O+]: 1.05 ± 0.02, -2.96 ± 0.02
CNC1(C)CNC1=O → CNC1(C)CN1.[C-]#[O+]: 2.98 ± 0.02, 1.13 ± 0.02
C[C@H](C(=O)Cl)[C@]1(C)CCN1C → C[C@H](Cl)[C@]1(C)CCN1C.[C-]#[O+]: 3.23 ± 0.03, 0.38 ± 0.03